Computed reactions, easiest found (gas phase, no zero-point energy; products apart; ±0.6 kcal/mol)

reaction, barrier, reaction energy (kcal/mol)
C=C[C@@H]1C[C@@](C)(Cl)O1 >> C=CC1C=C(C)O1.Cl  37.7  25.0
C=C[C@@H]1C[C@@](C)(Cl)O1 >> C=CC(Cl)CC(C)=O  45.1  -16.6
C=C[C@@H]1C[C@@](C)(Cl)O1 >> C=C(C)Cl.C=CC=O  62.1  9.9